Calculated reaction energies (gas phase, electronic energies; products apart; closed-shell steps only; ±0.6 kcal/mol)

reactant: C[O:1][O:2]/[C:3](=[CH:4]/O)[SiH:5](O)O
product: C[OH:1].O[C:4]#[C:3][O:2][SiH:5](O)O
bonds: broken O1-O2, C3-Si5, C4-H6; formed O1-H6, O2-Si5
reaction energy: -32.5 kcal/mol